Calculated relative energies of isomers, kcal/mol (electronic energies, gas phase; best shapes found; from a machine-learned potential, ±0.6 kcal/mol)

isomer,energy
CC(=O)CCC(O)N(C)C,0.0
COC1(C)CCCN(C)O1,32.4
CC(=O)CCCON(C)C,36.3
CC(=O)CCC[N+](C)(C)[O-],46.0

isomer,energy
O/C=N\C1=CCC=N1,0.0
N=CCC=C=NC=O,31.3
N=CCC#C/N=C\O,34.5
N=CC1C=C1/N=C\O,48.1

isomer,energy
CCC1(C)OCC(=O)C1(C)C,0.0
CCC(C)C(C)(C)C(=O)C=O,9.8
C/C=C(\C)C(C)(C)C(=O)CO,11.2

isomer,energy
CNCC1CCSC1,0.0
C=C(CCS)CNC,17.8
CN[C@@H]1C[C@@H]1CCS,23.6
CN1CC1(C)CCS,26.1